Calculated reactions (gas phase, electronic energies; relative to separate molecules; closed-shell steps only; from a machine-learned potential)

reaction, barrier (kJ/mol)
CSC#CCF.OCn1[nH]occo1 -> CSC(=C=CF)C1CONN(CO)O1 | 183 ± 4
CC(S)Br.NC1=CCSN1 -> CC=S.NC1=[NH+]SCC1.[Br-] | 56 ± 3
CC(S)Br.NC1=CCSN1 -> C[C@H](Br)S[C@H]1CSN[C@@H]1N | 224 ± 9
C=N/C(C)=C(\C)CC(C)S -> C=C(CC(C)S)/C(C)=N\C | 155 ± 3
C=N/C(C)=C(\C)CC(C)S -> CC1=NC[C@]1(C)C[C@@H](C)S | 165 ± 3
C=N/C(C)=C(\C)CC(C)S -> C=NC(C)C(=C)C.CC=S | 173 ± 3
C=N/C(C)=C(\C)CC(C)S -> C=N[C@]1(C)S[C@@H](C)C[C@H]1C | 216 ± 3
C=N/C(C)=C(\C)CC(C)S -> C=CC/C(C)=C(\C)N=C.S | 300 ± 3
C=N/C(C)=C(\C)CC(C)S -> C=NC(C)=C(C)C.CC=S | 325 ± 9
C=N/C(C)=C(\C)CC(C)S -> C/N=C(\C)[C@]1(C)C[C@]1(C)S | 366 ± 3
C=N/C(C)=C(\C)CC(C)S -> C.C=N/C(C)=C(\C)CC=S | 387 ± 9
CC1(C=O)NCN[SiH2]1 -> CC1=CO[SiH2]NCN1 | 152 ± 2
CC1(C=O)NCN[SiH2]1 -> C=NC(C)(C=O)[SiH2]N | 233 ± 2
CC1(C=O)NCN[SiH2]1 -> C=N[SiH2]C(C)(N)C=O | 242 ± 2
C[C@H](SS)[C@@H](N)Cl -> CC(C=[NH2+])SS.[Cl-] | 84 ± 2
C[C@H](SS)[C@@H](N)Cl -> CC(C=N)SS.Cl | 122 ± 2
C[C@H](SS)[C@@H](N)Cl -> CC(Cl)(CN)SS | 248 ± 2
C[C@H](SS)[C@@H](N)Cl -> CC(=S)C(N)Cl.S | 311 ± 2
N#CCO[C@H]1CO[C@H]1Br -> C=C=N.O=C1COC1Br | 260 ± 3
N#CCO[C@H]1CO[C@H]1Br -> C=COCC#N.O=CBr | 262 ± 3
N#CCO[C@H]1CO[C@H]1Br -> C=O.N#CCO/C=C\Br | 287 ± 9
N#CCO[C@H]1CO[C@H]1Br -> N#CCOC(C=O)CBr | 289 ± 3
N#CCO[C@H]1CO[C@H]1Br -> C=C=NC(Br)OCC=O | 315 ± 9
CC[C@]12CCC[C@@]1(ON)C2 -> CCC12CCC=C1C2.NO | 394 ± 3
CC[C@]12CCC[C@@]1(ON)C2 -> CCC1=CC(ON)CCC1 | 435 ± 3
ClC1=CNOC1.O=C(O)/C=C/S -> O=C(O)[C@H](C=S)[C@]1(Cl)CNOC1 | 110 ± 4
ClC1=CNOC1.O=C(O)/C=C/S -> O=C(/C=C/S)OC1(Cl)CNOC1 | 159 ± 4
ClC1=CNOC1.O=C(O)/C=C/S -> O=C(O)C[C@H](S)[C@H]1NOC=C1Cl | 161 ± 4
ClC1=CNOC1.O=C(O)/C=C/S -> OC(O)(/C=C/S)C1NOC=C1Cl | 204 ± 4
C=CC(C)=C=NCCC -> CCCC/C=C(/C)C#N | 204 ± 9
C=CC(C)=C=NCCC -> CC/C=N\C1=C(C)C1C | 238 ± 3
C=CC(C)=C=NCCC -> C=C/C(C)=C/N=C/CC | 306 ± 3
C=CC(C)=C=NCCC -> CC1=C=NCC(C)CC1 | 444 ± 3
CN1C[C@H](N)[C@H]1O -> CNCC(N)C=O | 167 ± 2
CN1C[C@H](N)[C@H]1O -> CN(CO)CC=N | 263 ± 9
CN1C[C@]2(C)C[C@H]1[C@H]2CBr -> CN1[C]CC(C)(CCBr)C1 | 251 ± 3
CN1C[C@]2(C)C[C@H]1[C@H]2CBr -> CC1=CN(C)[C@@H](C)[C@H]1CBr | 278 ± 9
CN1C[C@]2(C)C[C@H]1[C@H]2CBr -> C[NH+]1CC2(C)[CH-]C1C2CBr | 292 ± 3
C=C[C@](C)(N)[C@]1(C)CC1=S -> C=C[C@]1(C)[NH2+][C@@]2([S-])C[C@@]12C | 80 ± 3
C=C[C@](C)(N)[C@]1(C)CC1=S -> C=CC(C)(N)/C(C)=C\C=S | 279 ± 3
C=C[C@](C)(N)[C@]1(C)CC1=S -> C=[C-][C@](C)([NH3+])[C@]1(C)CC1=S | 297 ± 3